Lowest calculated barriers found (gas phase, electronic energies; from a machine-learned potential)

Start: C=C(C=C=C1CO1)CC

| product | barrier (kcal/mol) | reaction energy (kcal/mol) | kind |
|---|---|---|---|
| CCC1=CC#CCOC1 | 44.6 ± 2.0 | -3.9 ± 0.4 | [1,5] shift of a group |
| CCC1=CC#COCC1 | 56.1 ± 0.4 | 2.4 ± 0.4 | [1,5] shift of a group |
| C=C1C=C[C@]2(CO2)[C@@H]1C | 100.9 ± 0.4 | -42.6 ± 0.4 |  |